Easiest reactions found, calculated (gas phase, electronic energies; relative to separate molecules; machine-learned potential)

C=C/C=C/OC.CS(=O)(=O)C=C=O
- C=CC1C(=O)C=S(C)(=O)OC1OC: activation energy 20.2 ± 0.9 kcal/mol, energy change -2.2 ± 0.9 kcal/mol  ([4+2] cycloaddition)
- CO[C@@H]1C=CC[C@@H](S(C)(=O)=O)C1=O: activation energy 29.3 ± 0.9 kcal/mol, energy change -39.6 ± 0.9 kcal/mol  ([4+2] cycloaddition)
- C=C/C=C(/OC)C(=O)C=S(C)(=O)O: activation energy 41.1 ± 0.9 kcal/mol, energy change 6.2 ± 0.9 kcal/mol  (addition)
- C/C=C\C(CS(=O)(=O)C=C=O)OC: activation energy 50.6 ± 0.9 kcal/mol, energy change -15.8 ± 0.9 kcal/mol  (addition)
- CO/C=C/CCOS(C)(=O)=C=C=O: activation energy 54.1 ± 0.9 kcal/mol, energy change 18.2 ± 0.9 kcal/mol  (addition)
- CO/C=C/C1COS(C)(=O)=CC1=O: activation energy 58.3 ± 1.0 kcal/mol, energy change -0.2 ± 0.9 kcal/mol  ([4+2] cycloaddition)

---

C=CC(=C)OC.O=C=CS
- C=C(OC)[C@@H]1CC(=O)[C@@H]1S: activation energy 21.0 ± 0.8 kcal/mol, energy change -26.2 ± 0.7 kcal/mol  ([2+2] cycloaddition)
- C=C(CCC(=O)C=S)OC: activation energy 27.0 ± 0.7 kcal/mol, energy change -26.8 ± 0.7 kcal/mol  (addition)
- C=C=C(C/C(O)=C/S)OC: activation energy 27.9 ± 0.7 kcal/mol, energy change -6.0 ± 0.7 kcal/mol  (addition)
- C=C(OC)C(C)OC#CS: activation energy 46.7 ± 0.7 kcal/mol, energy change 15.0 ± 0.7 kcal/mol  (addition)

---

C=C(C)C=C=O.C=CC(=C)OC
- C=CC1(OC)CC(=O)C=C(C)C1: activation energy 23.6 ± 0.5 kcal/mol, energy change -44.7 ± 0.5 kcal/mol  ([4+2] cycloaddition)
- C=C(C)C#COCCC(=C)OC: activation energy 48.4 ± 0.5 kcal/mol, energy change 17.9 ± 0.5 kcal/mol  (addition)

---

C=CC(=C)OC.CC(=O)C=C=O
- C=CC1(OC)C/C(=C\C(C)=O)O1: activation energy 24.8 ± 0.5 kcal/mol, energy change -9.8 ± 0.5 kcal/mol  ([2+2] cycloaddition)
- COC1=CCC(=O)C(C(C)=O)C1: activation energy 28.7 ± 0.5 kcal/mol, energy change -40.9 ± 0.5 kcal/mol  ([4+2] cycloaddition)
- C/C=C(\CCC(=O)C=C=O)OC: activation energy 55.5 ± 2.1 kcal/mol, energy change -22.1 ± 0.5 kcal/mol  (addition)
- C=C[C@@]1(OC)C[C@@H](C(C)=O)C1=O: activation energy 58.9 ± 2.1 kcal/mol, energy change -12.2 ± 0.5 kcal/mol  ([2+2] cycloaddition)

---

C=CC(=C)OC.O=C=Cc1ccc(F)cc1
- COC1=CCC(c2ccc(F)cc2)C(=O)C1: activation energy 25.0 ± 1.1 kcal/mol, energy change -45.2 ± 1.1 kcal/mol  ([4+2] cycloaddition)

---

C=CC(=C)OC.O=C=CC(=O)O
- C=CC1(OC)CC(=O)C=C(O)O1: activation energy 18.4 ± 0.5 kcal/mol, energy change -17.8 ± 0.5 kcal/mol  ([4+2] cycloaddition)
- C=C(CCOC(=O)C=C=O)OC: activation energy 36.8 ± 0.5 kcal/mol, energy change -13.6 ± 0.5 kcal/mol  (addition)
- C/C=C(\CC(=C=O)C(=O)O)OC: activation energy 54.7 ± 0.5 kcal/mol, energy change -18.8 ± 0.5 kcal/mol  (addition)
- C=C(OC)C(C)OC(O)=C=C=O: activation energy 57.6 ± 0.5 kcal/mol, energy change 13.3 ± 0.5 kcal/mol  (addition)

---

C=CC(=C)OC.O=C=CC=O
- COC1=CCC(=O)C(C=O)C1: activation energy 27.8 ± 2.0 kcal/mol, energy change -40.2 ± 0.5 kcal/mol  ([4+2] cycloaddition)
- C=CC1(OC)COC=CC1=O: activation energy 35.6 ± 0.5 kcal/mol, energy change -21.0 ± 0.4 kcal/mol  ([4+2] cycloaddition)

---

C=CN(C)C.CC(=O)CC=C=O
- CC(=O)/C=C/C(=O)C(C)N(C)C: activation energy 29.8 ± 0.9 kcal/mol, energy change -25.4 ± 0.8 kcal/mol  (addition)